Computed reactant, transition state and product (electronic energies, gas phase; from a machine-learned potential, ±0.7 kcal/mol)

CN[C@H]1N[C@]1(O)C(C)=O → CN/C=[NH+]\C(O)=C(/C)[O-] (ring opening)

Start (Å)
C 0.2 -2.9 0.6
N -0.5 -1.6 0.8
C 0.2 -0.5 0.3
N 0.5 -0.2 -1.1
C -0.5 0.6 -0.4
O -1.9 0.3 -0.8
C -0.3 2.0 -0.2
C 1.1 2.5 0.0
O -1.3 2.8 -0.3
H 0.6 -3.1 -0.4
H 1.1 -2.8 1.3
H -0.4 -3.7 1.0
H -1.4 -1.6 0.3
H 1.0 -0.2 1.0
H 0.0 -0.9 -1.7
H -2.3 1.1 -0.7
H 1.3 2.3 1.1
H 1.1 3.6 -0.1
H 1.8 2.0 -0.6

Saddle point (Å), 33.4 kcal/mol above the start
C -0.1 -2.7 0.8
N -0.2 -1.3 1.0
C 0.8 -0.5 0.3
N 0.7 -0.3 -1.1
C -0.4 0.5 -1.0
O -1.6 0.1 -1.6
C -0.5 1.8 -0.3
C 0.8 2.5 0.2
O -1.6 2.3 -0.1
H -0.3 -3.0 -0.3
H 0.9 -3.1 1.1
H -0.9 -3.2 1.4
H -1.1 -0.9 0.9
H 1.8 -0.5 0.7
H 1.0 -0.8 -1.9
H -2.2 0.8 -1.3
H 0.8 2.5 1.3
H 0.7 3.5 -0.2
H 1.7 2.0 -0.1

Product (Å), 12.8 kcal/mol from the start
C 0.7 -2.3 1.5
N 0.4 -1.1 0.7
C 1.0 -0.9 -0.4
N 0.5 -0.2 -1.4
C -0.7 0.5 -1.3
O -1.3 0.5 -2.5
C -1.0 1.6 -0.5
C -0.1 1.9 0.8
O -2.0 2.3 -0.7
H 0.2 -3.2 1.1
H 1.7 -2.4 1.6
H 0.3 -2.1 2.5
H -0.6 -0.7 0.7
H 1.9 -1.4 -0.6
H 1.0 -0.2 -2.3
H -1.9 1.3 -2.5
H -0.6 1.4 1.7
H -0.1 3.0 0.9
H 0.9 1.5 0.6

Changing bonds at start, saddle and product (Å; atoms numbered as listed): C3-C5 1.48, 2.06, 2.41